Calculated reaction energies (electronic energies, gas phase; products apart, ions in contact; ±0.7 kcal/mol)

C=C(C)[C@H](CC)[C@@](C)(N)Br
* C=C(C)C(CC)C(C)=[NH2+].[Br-], ΔE = 5.1 kcal/mol  (dissociation)
* C=C(C)CCC.CC(=N)Br, ΔE = 18.2 kcal/mol